Isomers by computed energy, kcal/mol (gas phase, no zero-point energy; best shapes found; from a machine-learned potential, ±0.6 kcal/mol)

| isomer | energy |
|---|---|
| C=C(Cl)C(C)(O)/C(Br)=C\C | 0.0 |
| C/C=C(/Br)C(C)(O)/C=C\Cl | 2.7 |
| C=C[C@]1(Br)[C@](C)(O)[C@@]1(C)Cl | 8.2 |

| isomer | energy |
|---|---|
| C=C1CCSC1(C)O | 0.0 |
| C=CCCSC(C)=O | 0.2 |
| CC(=O)SCC1CC1 | 5.6 |
| C=C1OCCCCS1 | 11.3 |

| isomer | energy |
|---|---|
| CC1=C(F)C(=N)CCC1 | 0.0 |
| CC1=CCCC(N)=C1F | 4.8 |
| CCC/C(C)=C(/F)C#N | 10.6 |
| N=C1CCC[C@H]2C[C@@]12F | 15.2 |
| CC/C=C(/C)C(F)=C=N | 42.6 |

| isomer | energy |
|---|---|
| COC1=NC[C@H](C)[C@H]1O | 0.0 |
| C=CCN(C)C(=O)CO | 2.8 |
| COC1(CO)CCC=N1 | 8.5 |
| COC1=NCCCOC1 | 13.1 |
| C=CC/N=C(\CO)OC | 24.6 |
| C=CCNC1(OC)CO1 | 45.1 |

| isomer | energy |
|---|---|
| CC(=O)OCC(=O)SCC(=O)O | 0.0 |
| CC(=O)OCC1(O)OC(=O)CS1 | 5.1 |
| CC(=O)OCC(=O)OC(=O)CS | 9.6 |
| CC(=O)O/C=C(/O)SCC(=O)O | 17.9 |
| CC1(O)OC=C(SCC(=O)O)O1 | 19.2 |
| CC(=O)OCC(=O)SC=C(O)O | 20.8 |
| CC(=O)O/C=C1/OC(O)(O)CS1 | 23.8 |
| C=C(O)OCC(=O)SCC(=O)O | 29.9 |
| CC(=O)OC/C(O)=[S+]/C=C(/[O-])O | 41.1 |

| isomer | energy |
|---|---|
| CC(CS)C(F)=S | 0.0 |
| C[C@]1([C@H](F)S)CS1 | 3.4 |
| C/C(CS)=C(\F)S | 6.6 |
| C=C(C)C(F)(S)S | 8.4 |